Lowest calculated barriers found (gas phase, electronic energies; reactants and products apart; closed-shell steps only; machine-learned potential)

reaction, reaction energy, barrier (kJ/mol)
CC(=S)/C=C(/C)O >> CC(=O)/C=C(/C)S  8 ± 2  22 ± 2
CC(=S)/C=C(/C)O >> CC(=O)CC(C)=S  20 ± 2  278 ± 2
CC(=S)/C=C(/C)O >> C=C(S)/C=C(/C)O  60 ± 2  292 ± 2
CC(=S)/C=C(/C)O >> C.CC(=O)C=C=S  107 ± 2  294 ± 2
CC(=S)/C=C(/C)O >> CC(O)=C=C(C)S  130 ± 2  302 ± 2
CC(O)(O)P >> CC(=O)P.O  24 ± 2  188 ± 1
CC(O)(O)P >> CC(=O)O.P  -23 ± 2  210 ± 1
CC(O)(O)P >> CC(O)=P.O  43 ± 1  214 ± 2
CC(O)(O)P >> C=C(O)P.O  71 ± 1  283 ± 1
CC(O)(O)P >> C.O=C(O)P  -17 ± 2  341 ± 1
CC(O)(O)P >> CC1(O)OP1.[H][H]  124 ± 1  368 ± 2
CO[Si](N)(Br)C(=O)O >> CO[Si](N)(O)Br.[C-]#[O+]  -83 ± 2  111 ± 2
CO[Si](N)(Br)C(=O)O >> CO[Si]1(Br)NC1(O)O  224 ± 2  264 ± 2
NCO/C=C/S.O=NC(=O)Cl >> NCOC(C=S)ONC(=O)Cl  -167 ± 3  7 ± 3
NCO/C=C/S.O=NC(=O)Cl >> NCOC(C=[SH+])O/N=C(\[O-])Cl  -1 ± 3  14 ± 3
NCO/C=C/S.O=NC(=O)Cl >> NCOC(C=[SH+])N([O-])C(=O)Cl  -54 ± 9  15 ± 3
NCO/C=C/S.O=NC(=O)Cl >> NCO/C=C/SO/N=C(\O)Cl  -92 ± 3  25 ± 3
NCO/C=C/S.O=NC(=O)Cl >> NCO[C@H]1ON=C(Cl)O[C@@H]1S  -165 ± 3  35 ± 3
NCO/C=C/S.O=NC(=O)Cl >> NCO[C@H](C=S)[C@@](O)(Cl)N=O  -78 ± 3  83 ± 3
NCO/C=C/S.O=NC(=O)Cl >> NCO/C=C/SC(O)(Cl)N=O  -77 ± 3  138 ± 3
CN(O)[C@H](N)C[C@@](C)(O)S >> CC(=S)CC(N)N(C)O.O  60 ± 3  184 ± 3
CN(O)[C@H](N)C[C@@](C)(O)S >> CC(=O)CC(N)N(C)O.S  50 ± 3  194 ± 3
CN(O)[C@H](N)C[C@@](C)(O)S >> C=C(S)CC(N)N(C)O.O  76 ± 3  318 ± 3
CN(O)[C@H](N)C[C@@](C)(O)S >> CC(O)(S)CCN.CN=O  113 ± 3  469 ± 3
CCC(N)CCCO >> C=CCC(N)CC.O  45 ± 2  299 ± 2
CCC(N)CCCO >> CC/C=C\CCO.N  64 ± 2  313 ± 2
CCC(N)CCCO >> CC/C=C/CCO.N  60 ± 2  313 ± 2
CCC(N)CCCO >> C/C=C\CCCO.N  63 ± 2  316 ± 2
CCC(N)CCCO >> C/C=C/CCCO.N  54 ± 2  318 ± 2
CCC(N)CCCO >> CCC1CCCN1.O  -1 ± 2  340 ± 2
CCC(N)CCCO >> C=O.CCC(N)CC  77 ± 2  385 ± 2
CCC(N)CCCO >> CCC(CN)CCO  11 ± 2  497 ± 3
C[C@H]1S[Si@]12NOO2 >> C/C=[S+]\[Si]1([O-])NO1  -207 ± 2  21 ± 2
C=CN(C)NC(C)C >> C/C=N/C.CC(C)=N  -55 ± 2  175 ± 3
C=CN(C)NC(C)C >> C/C=N\C.CC(C)=N  -40 ± 2  215 ± 3
C=CN(C)NC(C)C >> C=CNC.CC(C)=N  -37 ± 2  341 ± 2
C=CN(C)NC(C)C >> C=CN(C)C(C)NC  -56 ± 2  438 ± 3